Loss of hydrogen, calculated reaction energy and barrier (electronic energies, gas phase; products apart, ions in contact; closed-shell steps only; machine-learned potential)

reaction energy, barrier in kcal/mol
CC1=C(CN)N1 | C=C1N=C1CN.[H][H] | 13.1 ± 0.5 | 64.1 ± 0.4
CC/C(NN)=C(\C)N | CC/C(=N\N)C(C)=N.[H][H] | 14.3 ± 0.6 | 64.9 ± 0.6
C/C(Cl)=C(\O)CN | C=C(Cl)C(=O)CN.[H][H] | 30.8 ± 0.5 | 70.0 ± 0.5
C[C@@H](N)/C(=C/O)[C@H](Cl)CCl | CC(N)/C(C=O)=C(/Cl)CCl.[H][H] | 26.2 ± 0.7 | 70.8 ± 0.7
CNC | C=[NH+][CH2-].[H][H] | 61.7 ± 0.2 | 72.5 ± 0.2
N/C=C/N=C=C=O | N=CC#[N+]C#C[O-].[H][H] | 46.6 ± 0.5 | 72.9 ± 0.5
CCC([SiH3])/N=C/S | CCC([SiH3])N=C=S.[H][H] | 13.6 ± 0.5 | 77.8 ± 0.5
O=CCNCO | O=CCNC=O.[H][H] | 8.8 ± 0.4 | 81.0 ± 0.4
OCC[CH+]c1ccc(Cl)cc1 | ClC1=CC2OCC=CC2=C[CH+]1.[H][H] | 51.0 ± 0.8 | 83.3 ± 0.8
OCC(Cl)N[SiH3] | O[C@@H]1[SiH2]N[C@H]1Cl.[H][H] | 34.7 ± 0.4 | 83.7 ± 0.4
CC(C)P[SiH3] | CC1(C)[SiH2]P1.[H][H] | 32.9 ± 0.3 | 84.9 ± 0.4
CCC(F)(F)CC | C=CC(F)(F)CC.[H][H] | 40.1 ± 0.5 | 129.6 ± 0.5